Loss of propene: 6 computed examples (gas phase, electronic energies; products apart; closed-shell steps only; ±0.02 eV)

(barrier, reaction energy; eV)
C=CCC(=N)ON → C=CC.N#CON: 2.48, 1.33
CCCCC=N → C=CC.C=CN: 2.76, 1.10
CCCOCC(F)=C=S → C=CC.OCC(F)=C=S: 3.11, 0.71
C=CCC(C)CF → C=CC.C=CCF: 2.61, 1.12
C=CCC(C)(Cl)C(N)=O → C=C(Cl)C(N)=O.C=CC: 2.52, 1.13
C[SiH2]C(=O)C(C)C → C=CC.C[SiH2]C=O: 2.97, 1.39